Calculated reactions, lowest barriers found (gas phase, no zero-point energy; relative to separate molecules; products apart, ions in contact; closed-shell steps only)

**C[C@H]1N=C[C@]2(C)C[C@]12Cl**
1. C=C1[C@@H](C)N=C[C@@]1(C)Cl; Ea = 193 ± 9 kJ/mol, reaction energy -26 ± 3 kJ/mol
2. CC1=CN=C(C)C(Cl)C1; Ea = 221 ± 3 kJ/mol, reaction energy -55 ± 3 kJ/mol
3. CC1=CN=C(C)C1(C)Cl; Ea = 239 ± 3 kJ/mol, reaction energy -56 ± 3 kJ/mol
4. C=C1C=N[C@H](C)[C@]1(C)Cl; Ea = 279 ± 9 kJ/mol, reaction energy -36 ± 3 kJ/mol
5. C=C[C@@]1(Cl)C[C@@]1(C)C=N; Ea = 294 ± 3 kJ/mol, reaction energy 74 ± 3 kJ/mol

**C[C@H]1O[C@]2(C=S)O[C@H]12**
1. CC1C=[O+]/C(=C/[S-])O1; Ea = 99 ± 9 kJ/mol, reaction energy -1 ± 9 kJ/mol
2. C[C@H]1O[C@H]1C(=O)C=S; Ea = 207 ± 2 kJ/mol, reaction energy -74 ± 2 kJ/mol
3. C[C@H]1OC(=C=S)[C@@H]1O; Ea = 226 ± 9 kJ/mol, reaction energy -29 ± 2 kJ/mol
4. CC1O/C(=C/S)C1=O; Ea = 227 ± 9 kJ/mol, reaction energy -128 ± 2 kJ/mol

**C[C@]12C[C@H](C[C@@H](O)N1)P2**
1. CC1=N[C@H](O)C[C@H](P)C1; Ea = 200 ± 3 kJ/mol, reaction energy -35 ± 3 kJ/mol
2. C[C@]12C[C@H](CC=N1)P2.O; Ea = 212 ± 3 kJ/mol, reaction energy 37 ± 3 kJ/mol
3. C[C@@]1(N)C[C@H](CC=O)P1; Ea = 239 ± 3 kJ/mol, reaction energy 20 ± 3 kJ/mol
4. C[C@H]1C[C@@](C)(NC=O)P1; Ea = 340 ± 3 kJ/mol, reaction energy -39 ± 3 kJ/mol

**CC1(Cl)CC=N1.OC1=CC=NC1**
1. C[C@]1(Cl)C[C@H]([C@H]2C=NCC2=O)N1; Ea = 47 ± 4 kJ/mol, reaction energy -116 ± 4 kJ/mol
2. C[C@]1(Cl)CC([C@@]2(O)C=CNC2)=N1; Ea = 187 ± 4 kJ/mol, reaction energy -80 ± 4 kJ/mol
3. C[C@]1(Cl)N=C[C@H]1[C@]1(O)C=CNC1; Ea = 244 ± 4 kJ/mol, reaction energy -52 ± 4 kJ/mol

**C=C(CC)[Si](C)(N)CN**
1. C=C(CC)C[Si](C)(N)N; Ea = 298 ± 3 kJ/mol, reaction energy -126 ± 3 kJ/mol
2. CC[C@]1(C)NC[Si@]1(C)N; Ea = 301 ± 3 kJ/mol, reaction energy 22 ± 3 kJ/mol
3. C=C(CC)/[Si](C)=C/N.N; Ea = 306 ± 3 kJ/mol, reaction energy 265 ± 3 kJ/mol
4. C.C=C(CC)[Si](=N)CN; Ea = 345 ± 3 kJ/mol, reaction energy 207 ± 3 kJ/mol
5. C=CCC.C=[Si](N)CN; Ea = 365 ± 3 kJ/mol, reaction energy 221 ± 3 kJ/mol

**C=C1CC1F**
1. C=C=CCF; Ea = 280 ± 1 kJ/mol, reaction energy -36 ± 1 kJ/mol
2. C=C=C(C)F; Ea = 299 ± 2 kJ/mol, reaction energy -38 ± 1 kJ/mol
3. FCC1=CC1; Ea = 315 ± 2 kJ/mol, reaction energy 49 ± 1 kJ/mol
4. C=C/C=C\F; Ea = 321 ± 2 kJ/mol, reaction energy -99 ± 1 kJ/mol
5. C#CC(C)F; Ea = 325 ± 8 kJ/mol, reaction energy -36 ± 1 kJ/mol
6. C=CC(=C)F; Ea = 337 ± 2 kJ/mol, reaction energy -108 ± 1 kJ/mol
7. F[C@@]12C[C@@H]1C2; Ea = 350 ± 9 kJ/mol, reaction energy 41 ± 1 kJ/mol

**CC1CN1O.O=NC(=O)Cl**
1. CC1=[N+](O)C1.[O-]/C(Cl)=N\O; Ea = 128 ± 3 kJ/mol, reaction energy 69 ± 3 kJ/mol
2. C[C@H]1[C@H](O/N=C(\O)Cl)N1O; Ea = 194 ± 3 kJ/mol, reaction energy -115 ± 3 kJ/mol
3. O/C(Cl)=N\OCC1CN1O; Ea = 203 ± 9 kJ/mol, reaction energy -103 ± 3 kJ/mol

**CO/C(C)=C\N=C/F**
1. CO[C@]1(C)C=N[C@H]1F; Ea = 266 ± 2 kJ/mol, reaction energy 58 ± 2 kJ/mol

**CC1NC(=C=O)CO1**
1. C=C(C=O)NC(C)=O; Ea = 251 ± 2 kJ/mol, reaction energy -149 ± 2 kJ/mol
2. C=CNC(=C=O)CO; Ea = 254 ± 2 kJ/mol, reaction energy 42 ± 2 kJ/mol
3. C=COCC(=N)C=O; Ea = 262 ± 2 kJ/mol, reaction energy 17 ± 2 kJ/mol
4. C/C=N/C(=C=O)CO; Ea = 271 ± 2 kJ/mol, reaction energy 6 ± 2 kJ/mol
5. C/C=N/C(=C=O)C=O.[H][H]; Ea = 345 ± 2 kJ/mol, reaction energy 88 ± 2 kJ/mol

**CC(F)(CO)C(N)(N)C(=O)P**
1. CC(F)(CO)C(=N)N.P.[C-]#[O+]; Ea = 208 ± 3 kJ/mol, reaction energy 48 ± 3 kJ/mol
2. C[C@](F)(CO)[C@]1(N)N[C@@]1(O)P; Ea = 263 ± 3 kJ/mol, reaction energy 82 ± 3 kJ/mol
3. C[C@](F)(CO)C(N)(N)[C@H]1OP1; Ea = 284 ± 9 kJ/mol, reaction energy 30 ± 3 kJ/mol

**CNC/C(=C\O)C1=CC1**
1. C=C(C=O)C1=CC1.CN; Ea = 113 ± 3 kJ/mol, reaction energy 70 ± 3 kJ/mol
2. CNCC(C=O)C1=CC1; Ea = 183 ± 3 kJ/mol, reaction energy 17 ± 3 kJ/mol
3. OC1CNCC1=C1CC1; Ea = 277 ± 9 kJ/mol, reaction energy -79 ± 3 kJ/mol
4. CNCC(C=O)=C1CC1; Ea = 337 ± 9 kJ/mol, reaction energy -65 ± 3 kJ/mol
5. CNCC(CO)=C1C=C1; Ea = 398 ± 3 kJ/mol, reaction energy 70 ± 3 kJ/mol

**[O-]C(O)/C=C\c1ccncc1**
1. O=CC(O)C=C1C=C[N-]C=C1; Ea = 71 ± 3 kJ/mol, reaction energy -2 ± 3 kJ/mol
2. O.O=C/C=C\C1=C=C[N-]C=C1; Ea = 96 ± 3 kJ/mol, reaction energy 78 ± 3 kJ/mol
3. O=C/C=C\C1(O)C=C[N-]C=C1; Ea = 118 ± 3 kJ/mol, reaction energy 64 ± 3 kJ/mol
4. [O-]/C(O)=C/C=C1/C=CN=CC1; Ea = 127 ± 3 kJ/mol, reaction energy -49 ± 3 kJ/mol